Easiest reactions found, calculated (electronic energies, gas phase; reactants and products apart; closed-shell steps only; machine-learned potential)

Reactant: [SiH3]NC1=CCC1
Product: C=CC(=C)N[SiH3]
Barrier: 148 ± 2 kJ/mol
Reaction energy: -35 ± 2 kJ/mol

Reactant: [SiH3]NC1=CCC1
Product: [SiH3]N=C1CCC1
Barrier: 323 ± 2 kJ/mol
Reaction energy: -9 ± 2 kJ/mol

Reactant: [SiH3]NC1=CCC1
Product: CCC=C=N[SiH3]
Barrier: 375 ± 2 kJ/mol
Reaction energy: -9 ± 2 kJ/mol


Reactant: C=C/C(OC)=C(\N)[SiH3]
Product: C/C=C(/OC)C(=N)[SiH3]
Barrier: 127 ± 2 kJ/mol
Reaction energy: -4 ± 2 kJ/mol

Reactant: C=C/C(OC)=C(\N)[SiH3]
Product: C/C=C(/OC)C(N)=[SiH2]
Barrier: 256 ± 2 kJ/mol
Reaction energy: +80 ± 2 kJ/mol


Reactant: CP1CC=CN1.N=C1CCN1O
Product: CP1C[C@@H]([C@]2(N)CCN2O)C=N1
Barrier: 130 ± 4 kJ/mol
Reaction energy: -74 ± 4 kJ/mol

Reactant: CP1CC=CN1.N=C1CCN1O
Product: CP1CC(ON2CCC2=N)CN1
Barrier: 195 ± 4 kJ/mol
Reaction energy: -63 ± 4 kJ/mol


Reactant: C[C@@]12OC[C@@H]1OC(=O)O2
Product: CC(=O)C1COC(=O)O1
Barrier: 226 ± 2 kJ/mol
Reaction energy: -49 ± 2 kJ/mol

Reactant: C[C@@]12OC[C@@H]1OC(=O)O2
Product: C=O.Cc1coc(=O)o1
Barrier: 243 ± 2 kJ/mol
Reaction energy: +74 ± 2 kJ/mol

Reactant: C[C@@]12OC[C@@H]1OC(=O)O2
Product: C=C1OC(=O)OC1CO
Barrier: 263 ± 2 kJ/mol
Reaction energy: -4 ± 2 kJ/mol

Reactant: C[C@@]12OC[C@@H]1OC(=O)O2
Product: C=COC(=O)OC(C)=O
Barrier: 271 ± 2 kJ/mol
Reaction energy: -14 ± 2 kJ/mol

Reactant: C[C@@]12OC[C@@H]1OC(=O)O2
Product: Cc1oc(=O)oc1CO
Barrier: 440 ± 2 kJ/mol
Reaction energy: -17 ± 2 kJ/mol


Reactant: C/N=C1/CNCC1C
Product: C[N-]C1=C(C)C[NH2+]C1
Barrier: 274 ± 2 kJ/mol
Reaction energy: +208 ± 2 kJ/mol

Reactant: C/N=C1/CNCC1C
Product: CNC1=CNCC1C
Barrier: 307 ± 2 kJ/mol
Reaction energy: +10 ± 2 kJ/mol

Reactant: C/N=C1/CNCC1C
Product: CN1[C@@H]2CNC[C@@]21C
Barrier: 309 ± 9 kJ/mol
Reaction energy: +73 ± 2 kJ/mol

Reactant: C/N=C1/CNCC1C
Product: C=C(NC)C(C)C=N
Barrier: 361 ± 9 kJ/mol
Reaction energy: +32 ± 2 kJ/mol


Reactant: C=C([C@@H](C)F)[Si@@H](C)CF
Product: C=C(C[Si@@H](C)F)[C@@H](C)F
Barrier: 216 ± 3 kJ/mol
Reaction energy: -225 ± 3 kJ/mol

Reactant: C=C([C@@H](C)F)[Si@@H](C)CF
Product: C=CC(=C)[SiH](C)CF.F
Barrier: 255 ± 3 kJ/mol
Reaction energy: +56 ± 3 kJ/mol

Reactant: C=C([C@@H](C)F)[Si@@H](C)CF
Product: C=C(C(C)F)[Si](=C)C.F
Barrier: 320 ± 3 kJ/mol
Reaction energy: +105 ± 3 kJ/mol

Reactant: C=C([C@@H](C)F)[Si@@H](C)CF
Product: C[C@@H](F)[C@@H]1C[C@H](F)[Si@@H]1C
Barrier: 329 ± 3 kJ/mol
Reaction energy: -4 ± 3 kJ/mol


Reactant: FC1=C(Cl)CCCC1
Product: C=CCC(Cl)C(=C)F
Barrier: 389 ± 3 kJ/mol
Reaction energy: +98 ± 2 kJ/mol

Reactant: FC1=C(Cl)CCCC1
Product: ClC1=C=CCCC1.F
Barrier: 392 ± 2 kJ/mol
Reaction energy: +225 ± 2 kJ/mol

Reactant: FC1=C(Cl)CCCC1
Product: C=CCC(F)C(=C)Cl
Barrier: 399 ± 3 kJ/mol
Reaction energy: +104 ± 2 kJ/mol

Reactant: FC1=C(Cl)CCCC1
Product: Cl.FC1=C=CCCC1
Barrier: 407 ± 2 kJ/mol
Reaction energy: +249 ± 2 kJ/mol

Reactant: FC1=C(Cl)CCCC1
Product: C=C(Cl)/C(F)=C\CC
Barrier: 427 ± 9 kJ/mol
Reaction energy: +97 ± 2 kJ/mol

Reactant: FC1=C(Cl)CCCC1
Product: FCC1=C(Cl)CCC1
Barrier: 472 ± 2 kJ/mol
Reaction energy: +19 ± 2 kJ/mol


Reactant: C[C@@H]1C[C@@H](NCN)OC1=S
Product: CC(C/C=[NH+]/CN)C(=O)[S-]
Barrier: 103 ± 3 kJ/mol
Reaction energy: +82 ± 3 kJ/mol

Reactant: C[C@@H]1C[C@@H](NCN)OC1=S
Product: C=N[C@@H]1C[C@@H](C)C(=S)O1.N
Barrier: 215 ± 3 kJ/mol
Reaction energy: +64 ± 3 kJ/mol

Reactant: C[C@@H]1C[C@@H](NCN)OC1=S
Product: CC(C/C=N\CN)C(O)=S
Barrier: 218 ± 3 kJ/mol
Reaction energy: +48 ± 3 kJ/mol

Reactant: C[C@@H]1C[C@@H](NCN)OC1=S
Product: CC1=C(S)OC(NCN)C1
Barrier: 296 ± 3 kJ/mol
Reaction energy: +71 ± 3 kJ/mol